Easiest reactions found, calculated (electronic energies, gas phase; products apart; machine-learned potential)

{"reactant": "O=C(Br)CB(O)O", "reactions_kcal_mol": [{"product": "Br.O=C=CB(O)O", "barrier": 35, "reaction_energy": 17, "error": 1, "type": "loss of hydrogen bromide"}, {"product": "OB(O)/C=C(\\O)Br", "barrier": 69, "reaction_energy": 13, "error": 1, "type": "[1,3] hydrogen shift"}]}
{"reactant": "O=C(Br)Cc1ccco1", "reactions_kcal_mol": [{"product": "Br.O=C=Cc1ccco1", "barrier": 46, "reaction_energy": 27, "error": 1, "type": "loss of hydrogen bromide"}, {"product": "O=CC(Br)c1ccco1", "barrier": 62, "reaction_energy": 12, "error": 1}, {"product": "BrCc1ccco1.[C-]#[O+]", "barrier": 65, "reaction_energy": 10, "error": 2, "type": "loss of carbon monoxide"}, {"product": "O=C/C=C\\C=C/C(=O)Br", "barrier": 66, "reaction_energy": 17, "error": 1}, {"product": "O/C(Br)=C/c1ccco1", "barrier": 73, "reaction_energy": 16, "error": 1, "type": "[1,3] hydrogen shift"}, {"product": "O=C(Br)C=C=C/C=C\\O", "barrier": 81, "reaction_energy": 36, "error": 1}]}